Calculated relative energies of isomers, kcal/mol (gas phase, no zero-point energy; best shapes found; machine-learned potential)

C=P/N=C/N=C=O < C=N/P=C\N=C=O < C=N/P=C/N=C=O < O=C=NC1N2CP12 < C=[N+]1[P-]C1N=C=O < O=C/N=C\P1C=N1 < O=C/N=C\N1C=P1
0.0, 6.2 ± 0.5, 9.1 ± 0.5, 19.1 ± 0.5, 31.6 ± 0.5, 33.6 ± 0.5, 50.9 ± 0.5

O=C/C=N/OC(=O)C(=O)O < O=CC1OC(=O)C(=O)N1O < O=N/C=C\OC(=O)C(=O)O < O=N[C@H]1OC(=O)C(=O)[C@H]1O < O=C=C(O)OC(C=O)N=O
0.0, 4.6 ± 0.7, 20.1 ± 0.7, 24.5 ± 0.7, 74.9 ± 0.7

C[C@@H]1[C@@H](C)C(=O)[C@H]1O < C[C@H]1[C@H](C)C(=O)[C@H]1O < C=CC(O)/C(O)=C\C < C=C[C@@]1(O)[C@@H](C)[C@H]1O
0.0, 3.1 ± 0.3, 11.4 ± 0.3, 22.2 ± 0.3

CN/C(Cl)=C(/C)C1C=NOC1 < C/N=C(Cl)/C(C)=C(/C)CN=O < CN/C(Cl)=C(C)\C(C)=C\N=O < C=[NH+]C(Cl)/C(C)=C(C)\C=N\[O-]
0.0, 15.8 ± 0.8, 18.4 ± 0.8, 56.7 ± 2.2